Isomers by computed energy, kJ/mol (gas phase, electronic energies; best shapes found; machine-learned potential, ±2 kJ/mol)

C#C[SiH](F)/C=C/C  0
C#C[SiH](F)/C=C\C  8
C#C[Si@@H]1[C@H](C)[C@@H]1F  304
C=C=[SiH]C(F)C=C  355

---

CSc1cnc[nH]1  0
CSC1=NCN=C1  39
CSC1C=NC=N1  69
C1=NCNC12CS2  90

---

NCC1=C(Cl)CCCC1  0
Cl[C@@H]1CCCC[C@]12CN2  37
C=CCC(Cl)C(=C)CN  102
NC[C@@H]1C[C@@H]2CC[C@]12Cl  126

---

Fc1cnc[nH]1  0
FC1=NCN=C1  28
FC1C=NC=N1  69